Isomers by computed energy, kcal/mol (gas phase, electronic energies; best shapes found; ±0.8 kcal/mol)

O=NC(O)C(=O)C1=CCC=C1 < C#CC1CCON=C(O)C1=O < C=C[C@@H]1C(=C)O[C@H](N=O)C1=O < C#C[C@H]1CCO[C@H](N=O)C1=O < C#C[C@@H](C=C)C(=O)[C@H](O)N=O < C=CC1=C=CO[C@@H]1[C@H](O)N=O
0, 17, 18, 34, 42, 73

OC1=[O+][BH2-]CC1 < OC(=[OH+])C1[BH2-]C1 < BC1CC1(O)O < B=CC(C)(O)O
0, 29, 43, 51